Addition: 6 computed examples (gas phase, electronic energies; relative to separate molecules; from a machine-learned potential)

reaction energy, barrier in kcal/mol
- C=CC(=S)N=S.CC(C)/C=C\Br → C=CC(=S)NSC(Br)C=C(C)C: -49.6 ± 2.2, 12.6 ± 2.2
- C#CC(C)N=N.O=C1[C@@H]2[C@H](Cl)N12 → C#C/C(C)=N\N[C@@]1(O)[C@@H]2[C@H](Cl)N21: -25.9 ± 0.8, 40.4 ± 0.8
- CCC1C=CC1.O=CC(=O)S → CC[C@@H]1CC[C@H]1OC(=S)C=O: -21.8 ± 0.8, 27.2 ± 0.8
- N/N=C(\N)O.N=C(Cl)C1=CC1 → [NH-]/C(Cl)=C1/CC1/[N+](N)=C(/N)O: -4.6 ± 0.8, 12.1 ± 0.8
- C#CC=S.C=CC(N)CO → C=C=CSNC(C=C)CO: -13.4 ± 0.7, 38.0 ± 0.7
- C#CC=S.C=CC(N)CO → C[C@@H](C=C=C=S)[C@@H](N)CO: -29.1 ± 0.7, 34.1 ± 0.8